Loss of acetaldehyde: 6 computed examples (electronic energies, gas phase; products apart; closed-shell steps only; ±0.7 kcal/mol)

barrier, reaction energy in kcal/mol
- CC(=O)C(O)P(C)O → CC=O.CP(O)C=O: 105.7, 25.9
- C=C(C(=O)NN)C(C)O → C=CC(=O)NN.CC=O: 90.2, 16.7
- C/C(Cl)=C(\C)P(S)C(C)O → C/C(=P/S)C(C)Cl.CC=O: 47.6, 13.7
- CCOC1(C)OCOC1=S → CC1=C(S)OCO1.CC=O: 50.4, 24.6
- C/C(Cl)=C(\C)P(S)C(C)O → C/C(=P\S)C(C)Cl.CC=O: 42.1, 12.5
- CCOC(C=O)N(CC)CCl → CC=O.CCN(CCl)C1CO1: 71.0, 23.0